C=CC(=O)OC with 10 partners: lowest computed barriers found (gas phase, no zero-point energy; relative to the pair in contact; products in contact; closed-shell steps only)

barrier and reaction energy in kcal/mol
nitrite → C=CC(=O)[O-].CON=O   60.8 ± 0.7   +1.4 ± 0.6
fluoride → C=CC([O-])(F)OC   4.8 ± 0.5   -1.3 ± 0.5
acetaldehyde enolate → CO/C([O-])=C/CCC=O   4.7 ± 0.4   -16.2 ± 0.4
dihydrogen phosphate → C=CC(O)(OC)OP(=O)([O-])O   11.6 ± 0.8   +4.2 ± 0.8
chloride → C=CC(=O)[O-].CCl   22.4 ± 0.5   +8.5 ± 0.5
methoxide → COC/C=C(\[O-])OC   4.1 ± 0.3   -17.3 ± 0.3
bromide → C=CC(=O)[O-].CBr   61.0 ± 0.5   +11.0 ± 0.5
nitronium → COC1=CCO[N+](=O)O1   36.1 ± 0.6   +30.9 ± 0.6
hydroxide → O.[CH-]=CC(=O)OC   3.7 ± 0.3   +1.4 ± 0.3
azide ion → COC(=O)C1CN=N[N-]1   14.9 ± 0.6   -0.5 ± 0.7